Partners for CCCC=C=O: lowest computed barriers found (gas phase, electronic energies; relative to separate molecules)

hydroxylamine: CCC/C=C(\[O-])[NH2+]O, barrier 0.17 ± 0.02 eV, ΔE -0.16 ± 0.02 eV
methylborane: CBO/C=C/CCC, barrier 0.22 ± 0.02 eV, ΔE -2.54 ± 0.02 eV
methyl azide: CCCC1N=NN(C)C1=O, barrier 0.92 ± 0.03 eV, ΔE -2.06 ± 0.03 eV
phosphaethene: C=PC(C=O)CCC, barrier 1.13 ± 0.02 eV, ΔE -1.22 ± 0.02 eV
ethanol: CCC/C=C(\O)OCC, barrier 1.25 ± 0.02 eV, ΔE -0.72 ± 0.02 eV
hydrogen fluoride: CCCCC(=O)F, barrier 1.27 ± 0.02 eV, ΔE -1.42 ± 0.02 eV
2-methoxybutadiene: CCCC1CC(OC)=CCC1=O, barrier 1.44 ± 0.09 eV, ΔE -2.11 ± 0.02 eV
imidazole: CCC[C@@H]1C(=O)[C@H]2C=N[C@@H]1N2, barrier 1.60 ± 0.03 eV, ΔE -0.34 ± 0.03 eV
pyrrole: CCCCC(=O)C1C=CN=C1, barrier 1.76 ± 0.03 eV, ΔE -0.46 ± 0.03 eV
boron trifluoride: C[C@@H]1C[C@H]1/C=[O+]/[B-](F)(F)F, barrier 1.78 ± 0.03 eV, ΔE -0.49 ± 0.03 eV